Lowest calculated barriers found (electronic energies, gas phase; relative to separate molecules; products apart, ions in contact; closed-shell steps only; machine-learned potential)

C=C1SC(C)C1=C

| product | barrier (kcal/mol) | reaction energy (kcal/mol) |
|---|---|---|
| CC1SC2=C1CC2 | 66 ± 1 | +37 ± 1 |
| C=C1CCSC1=C | 77 ± 2 | -14 ± 1 |
| C=C=C(C)C(C)=S | 88 ± 2 | +8 ± 1 |

C[C@@H](C(C)(C)S)[C@](C)(N)F

| product | barrier (kcal/mol) | reaction energy (kcal/mol) |
|---|---|---|
| C/C(N)=C(\C)C(C)(C)S.F | 40 ± 1 | +18 ± 1 |
| CC(=N)C(C)C(C)(C)S.F | 45 ± 1 | +12 ± 1 |
| C=C(C)[C@H](C)[C@](C)(N)F.S | 60 ± 1 | +18 ± 1 |
| CC(C)=S.CCC(C)(N)F | 75 ± 1 | +14 ± 1 |
| C.CC(=S)[C@H](C)[C@](C)(N)F | 89 ± 2 | +12 ± 1 |
| CC(=N)F.CCC(C)(C)S | 101 ± 1 | +13 ± 1 |

C/C=C/NN(CCC)CCO

| product | barrier (kcal/mol) | reaction energy (kcal/mol) |
|---|---|---|
| CCC/N=C/CO.CCC=N | 39 ± 1 | -7 ± 1 |
| C/C=[C-]/N[NH+](CCC)CCO | 69 ± 1 | +68 ± 1 |
| C/C=C/NNCCC.C=CO | 75 ± 1 | +20 ± 1 |
| C/C=C/NN(C)CCC.C=O | 101 ± 1 | +21 ± 1 |

CON(C(=O)F)C(=O)Cl

| product | barrier (kcal/mol) | reaction energy (kcal/mol) |
|---|---|---|
| C=O.O=C(F)/N=C(/O)Cl | 51 ± 1 | -16 ± 1 |
| C=O.O=C(Cl)/N=C(\O)F | 54 ± 1 | -19 ± 1 |
| C=O.O=C(F)/N=C(\O)Cl | 54 ± 1 | -20 ± 1 |
| C=O.O=C(F)NC(=O)Cl | 80 ± 1 | -32 ± 1 |
| COCl.O=C=NC(=O)F | 80 ± 2 | +11 ± 1 |

COCC(=O)CC(=O)c1ccc(N)cc1

| product | barrier (kcal/mol) | reaction energy (kcal/mol) |
|---|---|---|
| COCC(=O)CC(=O)C1=CCC(=N)C=C1 | 83 ± 1 | +30 ± 1 |
| C.Nc1ccc(C(=O)CC(=O)C=O)cc1 | 95 ± 2 | +2 ± 1 |

CCC1CCCNCC1

| product | barrier (kcal/mol) | reaction energy (kcal/mol) |
|---|---|---|
| C=CCNCCCCC | 92 ± 2 | +17 ± 1 |
| C=NCCCC(C)CC | 106 ± 1 | +11 ± 1 |
| C=NCCC(CC)CC | 106 ± 1 | +12 ± 1 |

CN(C)C#CS.O=C(F)C(=O)F

| product | barrier (kcal/mol) | reaction energy (kcal/mol) |
|---|---|---|
| C[N+](C)=C=C([S-])C(O)(F)C(=O)F | 0 ± 1 | -17 ± 1 |
| C[N+](C)=C=C(S)C([O-])(F)C(=O)F | 7 ± 1 | +6 ± 1 |
| CN(C)C(=C=S)OC(F)C(=O)F | 25 ± 1 | -10 ± 1 |
| CN(C)/C(C(=O)F)=C(\S)C(=O)F | 30 ± 1 | -50 ± 1 |
| CN(C)C#CSC(=O)C(=O)F.F | 37 ± 1 | -8 ± 1 |

O=CCC(=O)C(F)F

| product | barrier (kcal/mol) | reaction energy (kcal/mol) |
|---|---|---|
| C=C(O)C(F)F.[C-]#[O+] | 41 ± 1 | +5 ± 1 |
| C=COC(=O)C(F)F | 49 ± 1 | +2 ± 1 |
| C=C(OC=O)C(F)F | 56 ± 1 | +1 ± 1 |
| O=C(/C=C/O)C(F)F | 60 ± 1 | +1 ± 1 |
| O=C(/C=C\O)C(F)F | 60 ± 1 | -6 ± 1 |
| O=C/C=C(/O)C(F)F | 63 ± 1 | +3 ± 1 |
| O=C/C=C(\O)C(F)F | 64 ± 1 | -5 ± 1 |
| O=C1C[C@@H](F)O[C@H]1F | 76 ± 1 | -9 ± 1 |
| O=CCC(O)=C(F)F | 79 ± 1 | +13 ± 1 |

CC1=CCOBC1

| product | barrier (kcal/mol) | reaction energy (kcal/mol) |
|---|---|---|
| B=O.C=CC(=C)C | 38 ± 1 | +21 ± 1 |
| CC1=CC=[O+][BH2-]C1 | 55 ± 1 | +32 ± 1 |
| CC1=C(C)OBC1 | 106 ± 1 | -3 ± 1 |

CC1=C(P)C1=O.CC=C=CN=N

| product | barrier (kcal/mol) | reaction energy (kcal/mol) |
|---|---|---|
| CC1=C(O)C1=P.CC=C=CN=N | 20 ± 1 | +12 ± 1 |
| CC1=C([O-])C1=P.CC=C=C[NH+]=N | 23 ± 1 | +18 ± 1 |

C=C=C1CCSCO1

| product | barrier (kcal/mol) | reaction energy (kcal/mol) |
|---|---|---|
| C=C1C(=O)CC[S+]1[CH2-] | 43 ± 1 | +16 ± 1 |
| CC#CCCSC=O | 64 ± 1 | -12 ± 1 |
| C1#CCOCSCC1 | 73 ± 1 | +15 ± 1 |
| C=C=C=CCSCO | 83 ± 1 | +16 ± 1 |

CS(=O)C(=O)CC(=O)[Si](C)(C)C

| product | barrier (kcal/mol) | reaction energy (kcal/mol) |
|---|---|---|
| CSO.C[Si](C)(C)C(=O)C=C=O | 30 ± 1 | +18 ± 1 |